Computed reactions and their energies (gas phase, no zero-point energy; relative to the pair in contact; products in contact)

CC#[O+].N#CCF
→ CC(=[OH+])N=C=CF: reaction energy +21.9 ± 0.5 kcal/mol  (addition)
→ CC1=[O+]C(F)C=N1: reaction energy +0.5 ± 0.5 kcal/mol
→ CC(=O)[NH+]=C=CF: reaction energy +23.5 ± 0.5 kcal/mol  (addition)

C#CCC#N.CC#[O+]
→ CC(=[OH+])C=C=CC#N: reaction energy -4.5 ± 0.6 kcal/mol  (addition)
→ C#CC=C=NC(C)=[OH+]: reaction energy +12.8 ± 0.6 kcal/mol  (addition)
→ C=C=[O+]C(=C)CC#N: reaction energy +25.3 ± 0.6 kcal/mol  (addition)
→ C#CCC#N.C=C=[OH+]: reaction energy +41.0 ± 0.6 kcal/mol  (hydrogen shift, carried by another molecule)

CC#[O+].N#CC(=O)O
→ CC(=O)C#[N+]C(=O)O: reaction energy +14.7 ± 0.6 kcal/mol
→ CC(=[OH+])OC(=O)C#N: reaction energy +13.9 ± 0.6 kcal/mol  (addition)

N#Cc1ccc(C(F)(F)F)cc1.[N-]=[N+]=[N-]
→ FC(F)(F)c1ccc(-c2nn[n-]n2)cc1: reaction energy -29.7 ± 1.1 kcal/mol  ([3+2] cycloaddition)
→ N#CC1=C[C@H]2N=N[N-][C@@]2(C(F)(F)F)C=C1: reaction energy +18.7 ± 1.1 kcal/mol  ([3+2] cycloaddition)
→ N#C[C@]12C=CC(C(F)(F)F)=C[C@H]1[N-]2.N#N: reaction energy +3.3 ± 1.1 kcal/mol
→ N#CC1=C[C@H]2[N-][C@@]2(C(F)(F)F)C=C1.N#N: reaction energy +0.8 ± 1.1 kcal/mol

CN(C)C#N.[N-]=[N+]=[N-]
→ CN(C)c1nnn[n-]1: reaction energy -19.6 ± 0.6 kcal/mol  ([3+2] cycloaddition)
→ CN=[N+]=[N-].C[N-]C#N: reaction energy +17.4 ± 0.6 kcal/mol  (substitution at carbon)
→ C[N-]C.N#CN=[N+]=[N-]: reaction energy +41.3 ± 0.6 kcal/mol  (substitution at carbon)

N#CC=O.[BH4-]
→ [BH3-]OCC#N: reaction energy -38.9 ± 0.3 kcal/mol  (addition)
→ [BH3-]C(O)C#N: reaction energy -33.1 ± 0.3 kcal/mol  (addition)
→ [BH3-][OH+][CH-]C#N: reaction energy +3.2 ± 0.3 kcal/mol  (addition)
→ BO[CH-]C#N.[H][H]: reaction energy -1.3 ± 0.3 kcal/mol
→ BN=C=C[O-].[H][H]: reaction energy +7.7 ± 0.3 kcal/mol

N#CCl.[BH4-]
→ C#N.[BH3-]Cl: reaction energy -55.2 ± 0.3 kcal/mol

COC(=O)C#N.[BH4-]
→ B.C.N#CC(=O)[O-]: reaction energy -20.1 ± 0.5 kcal/mol  (loss of methane)
→ N#CC=O.[BH3-]OC: reaction energy -14.4 ± 0.5 kcal/mol
→ [BH3-]C(O)(C#N)OC: reaction energy -17.9 ± 0.5 kcal/mol  (addition)
→ B.N#CC(=O)O.[CH3-]: reaction energy +59.9 ± 2.1 kcal/mol